Substituent effects on [R]C1C=CCC1 with methoxide (hydrogen transfer between molecules), calculated (electronic energies, gas phase; relative to the pair in contact; products in contact; lowest routes found; from a machine-learned potential, ±0.6 kcal/mol)

R = acetoxy: CC(=O)OC1C=CCC1.C[O-] → CC(=O)OC1C=[C-]CC1.CO

R,barrier / kcal/mol,reaction energy / kcal/mol
ethynyl,10.0,9.4
dimethylamino,12.1,11.5
cyano,4.7,4.0
chloromethyl,14.8,14.0
acetoxy,10.8,10.2